Calculated relative energies of isomers, kcal/mol (gas phase, electronic energies; best shapes found; ±0.6 kcal/mol)

C/N=C1/CC(S)N(C)C1  0
C/N=C(/C)CN(C)C=S  0
CNC1=CC(S)N(C)C1  2
CN[C@@]12C[C@@H](S1)N(C)C2  9
C/N=C1/CC([S-])[NH+](C)C1  19

O=C1OC(=S)CC1O  0
O=C(O)C(=O)CC=S  9
O=C1CC(=S)OC1O  10
OC1=CC(=S)OC1O  10
O=CC(=O)CC(=O)S  12
O=C1C=C(S)OC1O  12
O=CC(=O)CC(O)=S  13

C/C=C/c1cc(=O)cco1  0
O=c1ccoc(C2CC2)c1  11
C=C/C=C1\CC(=O)C=CO1  14
O=CC1CCC=C=CC1=O  33
O=C1[C@@H]2C(=C3CC3)OC[C@H]12  67
C1=CC2=CC(=CCCO2)O1  79

Cc1[nH]c(S)c(O)c1F  0
CC1=C(F)C(=O)C(S)N1  1
CC1=NC(S)C(O)=C1F  8
C=C1NC(S)C(O)=C1F  14
CC1=[NH+]C([S-])C(O)=C1F  17
C=C1[NH2+]C([S-])C(O)=C1F  34